Computed reactions, easiest found (gas phase, no zero-point energy; machine-learned potential, ±0.03 eV)

Reactions of Brc1cc(-c2ccco2)[nH]n1

| product | barrier (eV) | reaction energy (eV) |
|---|---|---|
| Brc1cc(-c2ccco2)n[nH]1 | 2.19 | 0.05 |
| BrC1=C/C(=C2/CC=CO2)N=N1 | 2.72 | 1.43 |
| O=C/C=C\C=C1/C=C(Br)N=N1 | 3.56 | 1.77 |
| O=CC=C=Cc1cc(Br)n[nH]1 | 4.15 | 1.31 |